Calculated relative energies of isomers, kcal/mol (electronic energies, gas phase; best shapes found; ±0.6 kcal/mol)

CC1C(F)=CCC1(C)C < C[C@H]1[C@@H](F)[C@@H]2C[C@@]1(C)C2 < C=C(C)C(C)/C(F)=C\C < CC1(C)C[C@H]2[C@@H](F)[C@]21C
0.0, 8.4, 16.2, 27.9

O=C(CCl)C1CN=C(F)C1 < O/C(=C/Cl)C1CN=C(F)C1 < F[C@]12C[C@H](CN1)/C(=C\Cl)O2 < O=C(CCl)C1C=C(F)NC1 < C=NC1(F)CC=C(CCl)O1 < F[C@]12[CH-][C@H](C[NH2+]1)/C(=C\Cl)O2
0.0, 10.3, 10.9, 11.9, 16.2, 75.3

C[C@H]1C=CN[C@@H]1S < C[C@H]1CC=[NH+][C@@H]1[S-] < C[C@H]1C=C[NH2+][C@@H]1[S-]
0.0, 18.2, 24.7

CC(=O)C1CCC(=O)N1 < C[C@]12CC[C@H]1NC(=O)O2 < C=C1CCC1NC(=O)O < CC1=CCC1NC(=O)O < C[C@]12CC[C@H]1N=C(O)O2 < C[C@]1(O)CC[C@H]1N=C=O
0.0, 9.3, 21.3, 21.5, 24.8, 25.4

C[C@H]1CC=NO[C@H]1F < FC1=CCCCNO1 < C=CC(F)O/N=C/C < C=CNOC(F)C=C
0.0, 18.2, 18.3, 32.6

CC1=C(C#N)[SiH]1CO < C[C@H]1C(=C=N)[Si@@H]1C=O < CC1=C2C(=N)OC[SiH]12 < C=C1C(=C=N)[SiH]1CO < C=C1C2=C(N)OC[SiH]12
0.0, 22.2, 28.1, 30.3, 38.1

C[C@H]1C[C@H](S)CO1 < C[C@H]1C[C@@H](S)CO1 < CC(C)O/C=C/S < CC(C)OCC=S < C=CSOC(C)C
0.0, 0.2, 14.0, 17.5, 22.4

CC1=CN=CCO1 < CC1C=NC=CO1 < C/C=C\N=C/C=O < C=C/C=N\CC=O < C1=N[C@H]2C[C@H]2OC1 < CC1=[O+][CH-]C=NC1 < C[C-]1C=NCC=[O+]1
0.0, 2.3, 10.1, 10.7, 19.9, 32.1, 34.0

C=C(CCC)O[SiH2]O < CCCC(=O)C[SiH2]O < CCC/C(O)=C/[SiH2]O < CC/C=C(\O)C[SiH2]O < CC/C=C(/O)C[SiH2]O
0.0, 10.7, 19.1, 23.2, 25.7

CCB1CCCC1 < C=CCB(C)CC < C=CB(CC)CC
0.0, 13.9, 15.3